Calculated reactions (gas phase, no zero-point energy; ±0.5 kcal/mol)

**CC1=C(N)OC1N**

| product | barrier (kcal/mol) | kind |
|---|---|---|
| C/C(=C\N)C(N)=O | 7.0 | ring opening |
| C/C(=C/N)C(N)=O | 12.9 | ring opening |